Calculated reactions (gas phase, no zero-point energy; ±0.6 kcal/mol)

reaction, barrier (kcal/mol)
CNN(CS)COC(C)N >> CN[NH+](C[S-])COC(C)N  37.3
CNN(CS)COC(C)N >> C/N=N/COC(C)N.[CH2-][SH2+]  76.0
CNN(CS)COC(C)N >> C=S.CNNCOC(C)N  86.0
C=NP(C)CCCS >> CP1CCCSCN1  31.6
C=NP(C)CCCS >> C/N=P/C.C=CCS  47.1
C=NP(C)CCCS >> C=CCP(C)N=C.S  74.6